Calculated reaction energies (electronic energies, gas phase; reactants and products apart; from a machine-learned potential, ±0.03 eV)

**CCOC/N=C(\Cl)OC**
1. C=NC(Cl)OC.CC=O; energy change 0.84 eV  (loss of acetaldehyde)
2. CCOCN(C)C(=O)Cl; energy change -0.96 eV  ([1,3] shift of a group)
3. C=O.CC/N=C(/Cl)OC; energy change 0.83 eV  (loss of formaldehyde)

**C=NCN=O.COC(C)(O)Cl**
1. COC(C)=O.O=NCNCCl; energy change -1.09 eV